Calculated start, saddle point and product (gas phase, electronic energies; machine-learned potential, ±3 kJ/mol)

CCc1ccc(OC)cc1 → COC1C=CC2(C=C1)CC2

Start (Å)
C -0.72 -1.32 -2.18
C 0.55 -1.39 -3.03
C -0.46 -0.69 -0.83
C -0.16 -1.47 0.29
C 0.12 -0.89 1.51
C 0.10 0.50 1.65
O 0.38 0.98 2.89
C 0.39 2.38 3.04
C -0.20 1.29 0.55
C -0.48 0.69 -0.68
H -1.48 -0.75 -2.71
H -1.12 -2.33 -2.03
H 0.96 -0.40 -3.19
H 0.35 -1.84 -4.00
H 1.31 -1.99 -2.53
H -0.14 -2.55 0.20
H 0.35 -1.49 2.38
H 1.14 2.84 2.39
H -0.59 2.81 2.83
H 0.65 2.57 4.08
H -0.23 2.37 0.63
H -0.72 1.32 -1.53

Saddle point (Å), 395 kJ/mol above the start
C -0.91 -1.18 -2.18
C 0.46 -0.77 -1.62
C -1.22 -0.71 -0.83
C -1.10 -1.58 0.31
C -0.35 -1.08 1.32
C 0.23 0.22 1.07
O 1.16 0.62 2.02
C 1.77 1.87 1.78
C -0.67 1.18 0.46
C -1.42 0.70 -0.56
H -1.27 -0.57 -3.00
H -1.03 -2.24 -2.36
H 0.88 0.09 -2.13
H 1.13 -1.61 -1.47
H 0.70 -0.21 -0.25
H -1.47 -2.59 0.28
H -0.06 -1.63 2.20
H 2.07 1.96 0.74
H 1.10 2.69 2.04
H 2.64 1.91 2.42
H -0.64 2.23 0.72
H -2.01 1.32 -1.22

Product (Å), 183 kJ/mol from the start
C -1.77 -1.24 -1.93
C -0.48 -1.24 -2.69
C -0.51 -0.73 -1.26
C 0.10 -1.57 -0.21
C 0.73 -1.06 0.85
C 0.90 0.41 1.08
O 0.36 0.68 2.38
C 0.72 1.95 2.86
C 0.25 1.24 0.01
C -0.38 0.72 -1.04
H -2.52 -0.51 -2.19
H -2.16 -2.19 -1.58
H -0.35 -0.50 -3.46
H 0.01 -2.18 -2.86
H 1.97 0.65 1.12
H 0.01 -2.64 -0.33
H 1.15 -1.71 1.60
H 1.81 2.11 2.78
H 0.21 2.76 2.34
H 0.44 1.99 3.91
H 0.33 2.32 0.11
H -0.83 1.37 -1.78

Bond lengths, start to saddle to product (Å; atoms in order): C2–H15 1.09, 1.50, 4.91; C2–C3 2.52, 1.86, 1.52; C6–H15 5.01, 1.47, 1.10


COOC1=C(F)CC(O)OO1 → C=C(F)C(=O)OOC.O=CO (retro-[4+2] cycloaddition)

Start (Å)
C 0.47 -2.97 1.02
O -0.74 -2.24 1.03
O -0.92 -1.78 -0.38
C -0.65 -0.47 -0.37
C 0.45 0.09 -0.87
F 1.40 -0.65 -1.45
C 0.64 1.56 -0.95
C -0.54 2.28 -0.29
O -0.37 2.51 1.07
O -1.74 1.57 -0.56
O -1.64 0.31 0.18
H 1.32 -2.33 0.77
H 0.42 -3.80 0.32
H 0.57 -3.34 2.04
H 0.71 1.85 -2.00
H 1.56 1.86 -0.45
H -0.72 3.24 -0.76
H -0.53 1.67 1.52

Saddle point (Å), 14 kJ/mol above the start
C 0.22 -3.33 0.75
O -0.95 -2.52 0.74
O -0.85 -1.72 -0.49
C -0.36 -0.51 -0.12
C 0.59 0.13 -0.85
F 1.18 -0.42 -1.90
C 0.77 1.57 -0.59
C -0.61 2.32 -0.37
O -0.45 3.31 0.60
O -1.66 1.47 -0.13
O -0.95 0.22 0.78
H 1.12 -2.72 0.81
H 0.26 -3.97 -0.13
H 0.11 -3.93 1.65
H 1.34 2.04 -1.39
H 1.29 1.72 0.35
H -0.88 2.83 -1.30
H -0.52 2.87 1.46

Product (Å), -341 kJ/mol from the start
C -0.56 -2.84 1.56
O -1.30 -2.00 0.68
O -0.41 -1.66 -0.40
C 0.23 -0.51 -0.14
C 1.07 -0.12 -1.29
F 0.92 -0.86 -2.39
C 1.93 0.89 -1.24
C -1.36 2.76 -0.46
O -0.73 2.74 0.71
O -1.48 1.82 -1.20
O 0.16 0.10 0.90
H 0.27 -2.30 2.01
H -0.21 -3.73 1.03
H -1.28 -3.12 2.32
H 2.53 1.15 -2.10
H 2.02 1.45 -0.32
H -1.75 3.76 -0.67
H -0.41 1.83 0.87

Changing bonds at start, saddle and product (Å; atoms numbered as listed): C7–C8 1.53, 1.59, 3.86; O10–O11 1.46, 1.70, 3.18


CC(C)CCOS(C)(=O)=O → C=CC(C)C.CS(=O)(=O)O

Start (Å)
C -0.51 -0.96 -0.87
C 0.99 -0.79 -0.79
O -1.24 0.20 -0.37
S -1.60 1.30 -1.45
C -2.48 2.37 -0.37
O -2.48 0.74 -2.42
O -0.41 1.95 -1.89
C 1.61 -0.70 0.61
C 1.34 -1.96 1.43
C 1.20 0.55 1.38
H -0.86 -1.78 -0.24
H -0.83 -1.16 -1.89
H 1.42 -1.65 -1.31
H 1.27 0.09 -1.37
H -2.81 3.20 -0.99
H -3.34 1.83 0.03
H -1.81 2.71 0.41
H 2.69 -0.64 0.44
H 0.29 -2.05 1.69
H 1.63 -2.86 0.88
H 1.91 -1.94 2.36
H 0.15 0.50 1.67
H 1.33 1.44 0.77
H 1.79 0.65 2.28

Saddle point (Å), 181 kJ/mol above the start
C -0.67 -1.44 -0.46
C 0.65 -0.98 -0.58
O -2.04 -0.00 -1.12
S -1.58 1.24 -1.77
C -1.96 2.55 -0.65
O -2.24 1.54 -3.00
O -0.10 1.21 -1.87
C 1.45 -0.58 0.65
C 1.94 -1.81 1.40
C 0.68 0.36 1.56
H -1.21 -1.38 0.47
H -1.11 -2.05 -1.23
H 1.22 -1.48 -1.37
H 0.34 0.06 -1.19
H -1.59 3.47 -1.09
H -3.04 2.58 -0.54
H -1.48 2.36 0.30
H 2.33 -0.03 0.28
H 1.09 -2.37 1.80
H 2.51 -2.47 0.75
H 2.58 -1.53 2.24
H -0.21 -0.12 1.97
H 0.38 1.26 1.04
H 1.30 0.65 2.41

Product (Å), 34 kJ/mol from the start
C -0.66 -1.74 -0.40
C 0.66 -1.51 -0.33
O -2.71 0.52 -1.47
S -1.85 1.57 -1.94
C -1.79 2.84 -0.73
O -2.07 2.17 -3.21
O -0.37 1.03 -1.92
C 1.38 -0.72 0.72
C 2.42 -1.61 1.40
C 0.45 -0.10 1.75
H -1.35 -1.35 0.33
H -1.08 -2.34 -1.19
H 1.30 -1.94 -1.10
H -0.35 0.17 -1.46
H -1.03 3.56 -1.02
H -2.77 3.31 -0.71
H -1.56 2.40 0.24
H 1.91 0.08 0.21
H 1.93 -2.42 1.95
H 3.09 -2.06 0.67
H 3.02 -1.03 2.11
H -0.09 -0.87 2.31
H -0.29 0.55 1.29
H 1.02 0.49 2.47

Changing bonds at start, saddle and product (Å; atoms numbered as listed): C1–O3 1.46, 2.09, 3.24; C2–H14 1.09, 1.24, 2.26; O7–H14 2.55, 1.41, 0.98